Calculated reaction energies (gas phase, no zero-point energy; products apart; closed-shell steps only; ±0.03 eV)

Reactions of CN/C(CO)=C(\O)C#N

| product | reaction energy (eV) |
|---|---|
| CN/C(=C\O)C(O)=C=N | 1.28 |
| CNC1=C(O)C(=N)OC1 | -0.47 |
| CNC1(C(O)=C=N)CO1 | 1.87 |
| C=C(NC)C(=O)C#N.O | 0.29 |
| C/N=C(\CO)C(O)C#N | 0.10 |
| CNC(=C=O)CO.[C-]#[NH+] | 2.01 |
| C=O.CN/C=C(\O)C#N | 0.91 |
| N=C=C(O)C1(CO)CN1 | 1.69 |

* * *

Reactions of NCOC1COCO1

| product | reaction energy (eV) |
|---|---|
| C=N.OC1COCO1 | 0.83 |
| C=N.O=C1COCO1.[H][H] | 1.40 |
| OC1COCNCO1 | -0.03 |
| C=O.NCOCC=O | 1.07 |
| C1=COCO1.NCO | 1.11 |
| NCO/C=C/OCO | 0.77 |
| COC(C=O)OCN | 0.41 |
| C=O.CC(=O)OCN | -0.29 |